Calculated barriers (gas phase, no zero-point energy; relative to the pair in contact; machine-learned potential)

CC(=O)[O-:2].O=C(O)[CH2:1]Cl → CC(=O)[OH:2].[O-]/C(O)=[CH:1]\Cl (hydrogen transfer between molecules): broken C1–H3; formed H3–O2; barrier 42 ± 3 kJ/mol

CC(=O)[O-:3].O=C(O)[CH2:1][Cl:2] → CC(=O)[O:3][CH2:1]C(=O)O.[Cl-:2] (substitution at carbon): broken C1–Cl2; formed C1–O3; barrier 49 ± 3 kJ/mol

O[C:1](CCl)=[O:2].[O-]C([CH3:3])=[O:4] → [O-]C(=[CH2:3])[O:4][C:1](O)(CCl)[OH:2] (addition): broken C3–H5; formed C1–O4, O2–H5; barrier 143 ± 3 kJ/mol

CC(=O)O[CH2:1]C(=O)O.CC(=O)[O-:2] → CC(=O)O/[CH:1]=C(\[O-])O.CC(=O)[OH:2] (hydrogen transfer between molecules): broken C1–H3; formed H3–O2; barrier 37 ± 2 kJ/mol

CC(=O)[O-:2].O=C(O)[CH2:1]C(F)(F)F → CC(=O)[OH:2].[O-]/C(O)=[CH:1]\C(F)(F)F (hydrogen transfer between molecules): broken C1–H3; formed H3–O2; barrier 19 ± 4 kJ/mol

CC(=O)[O-:2].O=C(O)[CH2:1]F → CC(=O)[OH:2].[O-]/C(O)=[CH:1]/F (hydrogen transfer between molecules): broken C1–H3; formed H3–O2; barrier 57 ± 3 kJ/mol

CC(=O)[O-].OC([CH2:1]F)=[O:2] → CC(=O)[O-].OC(=[CH:1]F)[OH:2] (hydrogen shift, carried by another molecule): broken C1–H3; formed O2–H3; barrier 92 ± 3 kJ/mol

CC(=O)[O-:4].O=[C:3](O)[CH2:1][F:2] → CC(=O)[O:4][CH2:1][C:3]([O-])(O)[F:2] (two become one): broken C1–F2; formed C1–O4, F2–C3; barrier 102 ± 3 kJ/mol

CC(=O)[O-:3].O=C(O)[CH2:1][F:2] → CC(=O)[O:3]/[CH:1]=C(/[O-])O.[FH:2] (exchange): broken C1–F2, C1–H4; formed C1–O3, F2–H4; barrier 268 ± 3 kJ/mol

CC(=O)[O-:3].O=[C:2](O)[CH2:1]F → CC(=O)[O:3][CH2:1]F.O=[C-:2]O (substitution at carbon): broken C1–C2; formed C1–O3; barrier 380 ± 3 kJ/mol

CC(=O)[O-:2].O=C(O)[CH2:1]c1ccncc1 → CC(=O)[OH:2].[O-]/C(O)=[CH:1]\c1ccncc1 (hydrogen transfer between molecules): broken C1–H3; formed H3–O2; barrier 28 ± 4 kJ/mol

CC(=O)[O-:3].O=C(O)[CH2:1][c:2]1ccncc1 → CC(=O)[O:3][c:2]1ccncc1.[O-]C(O)=[CH2:1] (substitution at carbon): broken C1–C2; formed C2–O3; barrier 228 ± 4 kJ/mol

CC(=O)[O-].O=C(O)Cc1c[cH:1][n:2][cH:3]c1 → CC(=O)[O-].O=C(O)CC1=C[C:1](=[NH:2])[CH:3]=C1 (exchange): broken C1–H4, N2–C3; formed C1–C3, N2–H4; barrier 421 ± 4 kJ/mol

C#C[CH2:1]C(=O)O.CC(=O)[O-:2] → C#C/[CH:1]=C(\[O-])O.CC(=O)[OH:2] (hydrogen transfer between molecules): broken C1–H3; formed H3–O2; barrier 26 ± 2 kJ/mol

CC(=O)[O-:2].O=C(O)[CH3:1] → CC(=O)[OH:2].[O-]C(O)=[CH2:1] (hydrogen transfer between molecules): broken C1–H3; formed H3–O2; barrier 49 ± 1 kJ/mol

C[C:1](O)=[O:2].[O-]C([CH3:3])=[O:4] → C[C:1](O)([OH:2])[O:4]C([O-])=[CH2:3] (addition): broken C3–H5; formed C1–O4, O2–H5; barrier 150 ± 1 kJ/mol

CC(=O)[O-:3].O=[C:2](O)[CH3:1] → CC(=O)[O:3][CH3:1].O=[C-:2]O (substitution at carbon): broken C1–C2; formed C1–O3; barrier 268 ± 1 kJ/mol

CC(=O)[O-:2].CS(=O)(=O)[CH2:1]C(=O)O → CC(=O)[OH:2].CS(=O)([O-])=[CH:1]C(=O)O (hydrogen transfer between molecules): broken C1–H3; formed H3–O2; barrier 42 ± 4 kJ/mol

CC(=O)[O-:5].C[S:3](=O)([CH2:1]C(=O)[OH:2])=[O:4] → CC(=O)[O:5][CH2:1]C(=O)[O-:2].C[S:3](=O)[OH:4] (exchange): broken C1–S3, O2–H6; formed C1–O5, O4–H6; barrier 161 ± 4 kJ/mol

CC(=O)[O-:3].O=C(O)C[S:1](=O)(=O)[CH3:2] → CC(=O)[O:3][CH3:2].O=C(O)C[S:1](=O)[O-] (substitution at carbon): broken S1–C2; formed C2–O3; barrier 290 ± 4 kJ/mol

C[C:1](=O)[OH:2].C[C:3]#[O+:4] → C[C:1](=O)/[O+:4]=[C:3](/C)[OH:2] (two become one): broken C1–O2; formed C1–O4, O2–C3; barrier 17 ± 1 kJ/mol

CC(=O)OCC(O)=[O:1].C[C:2]#[O+] → CC(=O)OCC(=[OH+])[O:1][C:2](C)=O (addition): formed O1–C2; barrier 9 ± 2 kJ/mol

C[C:1](=O)[O:2]CC(=O)O.C[C:3]#[O+:4] → C[C:1](=O)/[O+:4]=[C:3](/C)[O:2]CC(=O)O (two become one): broken C1–O2; formed C1–O4, O2–C3; barrier 91 ± 2 kJ/mol

CC[C:1](=O)[OH:2].C[C:3]#[O+] → CC[C:1]#[O+].C[C:3](=O)[OH:2] (substitution at oxygen): broken C1–O2; formed O2–C3; barrier 21 ± 1 kJ/mol

OC[C:1](O)=[O:2].[N+](=[N-:3])=[N-:4] → OC[C:1]1(O)[O:2][N-:4]N=[N:3]1 ([3+2] cycloaddition): formed C1–N3, O2–N4; barrier 151 ± 2 kJ/mol

O=C(O)C[OH:1].[N-]=[N+:3]=[N-:2] → N#[N:3].O=C(O)C[O:1][NH-:2] (exchange): broken O1–H4, N2–N3; formed O1–N2, H4–N2; barrier 281 ± 2 kJ/mol

O=C(O)[CH2:1][OH:2].[N-]=[N+]=[N-:3] → [N-]=N/[N:3]=[CH:1]\C(=O)O.[OH2:2] (exchange): broken C1–O2, C1–H4; formed C1–N3, O2–H4; barrier 358 ± 3 kJ/mol

O=[C:2](O)[CH2:1]O.[N-]=[N+]=[N-:3] → O=[C-:2]O.[N-]=[N+]=[N:3][CH2:1]O (substitution at carbon): broken C1–C2; formed C1–N3; barrier 401 ± 3 kJ/mol